Calculated reactions and barriers (gas phase, no zero-point energy; closed-shell steps only; machine-learned potential, ±3 kJ/mol)

CC(C)[C@@H:2]1[CH2:1][C@H:3]1N(C)C>>CC(C)[CH2:2][C:3](N(C)C)=[CH2:1]
broken C1–C2, C3–H4; formed C2–H4
ΔE = -39 kJ/mol, barrier 314 kJ/mol